CC(=O)C/C=C\O with 6 partners: lowest computed barriers found (electronic energies, gas phase; relative to separate molecules; ±0.5 kcal/mol)

- water → CC(O)(O)C/C=C\O (barrier 37 kcal/mol, reaction energy -10 kcal/mol)
- 2-methoxybutadiene → C=C[C@@](C)(OC)[C@@H](C=O)CC(C)=O (barrier 32 kcal/mol, reaction energy -21 kcal/mol)
- isoprene → C=C(C)CCC(C=O)CC(C)=O (barrier 34 kcal/mol, reaction energy -25 kcal/mol)
- methyl vinyl ether → CO[C@@H](C)[C@H](C=O)CC(C)=O (barrier 30 kcal/mol, reaction energy -28 kcal/mol)
- methylamine → CNC(C)(O)C/C=C\O (barrier 24 kcal/mol, reaction energy -9 kcal/mol)
- phosphaethene → CPC(C=O)CC(C)=O (barrier 11 kcal/mol, reaction energy -37 kcal/mol)